Calculated reactions, lowest barriers found (gas phase, electronic energies; products apart)

reactant: CS[C@H](O)[C@@H](Br)C#N
product: Br.CSC(C#N)C=O
reaction energy: 40 ± 2 kJ/mol
barrier: 146 ± 2 kJ/mol

reactant: CS[C@H](O)[C@@H](Br)C#N
product: CS.N#CC(Br)C=O
reaction energy: 76 ± 2 kJ/mol
barrier: 201 ± 2 kJ/mol

reactant: CS[C@H](O)[C@@H](Br)C#N
product: CSC=O.N=C=CBr
reaction energy: 137 ± 2 kJ/mol
barrier: 203 ± 2 kJ/mol

reactant: CS[C@H](O)[C@@H](Br)C#N
product: Br.CS/C(O)=C\C#N
reaction energy: 36 ± 2 kJ/mol
barrier: 246 ± 9 kJ/mol

reactant: CS[C@H](O)[C@@H](Br)C#N
product: CSC=O.N#CCBr
reaction energy: 27 ± 2 kJ/mol
barrier: 280 ± 2 kJ/mol